Lowest calculated barriers found (gas phase, no zero-point energy; products apart)

From C=CSC(C=C)CF
- FC/C=C/CCC=S: activation energy 24.7 ± 0.6 kcal/mol; reaction energy -3.2 ± 0.6 kcal/mol  ([3,3] sigmatropic shift)
- FC/C=C\CCC=S: activation energy 29.5 ± 0.6 kcal/mol; reaction energy -1.6 ± 0.6 kcal/mol  ([3,3] sigmatropic shift)
- C/C=C/CF.C=C=S: activation energy 46.0 ± 0.6 kcal/mol; reaction energy 19.4 ± 0.6 kcal/mol
- C=C/C=C/F.CC=S: activation energy 48.9 ± 0.6 kcal/mol; reaction energy 16.2 ± 0.6 kcal/mol
- C=C=CCF.CC=S: activation energy 58.9 ± 0.6 kcal/mol; reaction energy 31.0 ± 0.6 kcal/mol


From C=CC(F)S/C=C/CC(=O)O
- O=C(O)CC(C=S)C/C=C/F: activation energy 26.0 ± 0.8 kcal/mol; reaction energy -1.6 ± 0.8 kcal/mol  ([3,3] sigmatropic shift)
- O=C(O)CC(C=S)C/C=C\F: activation energy 26.1 ± 0.8 kcal/mol; reaction energy -4.0 ± 0.8 kcal/mol  ([3,3] sigmatropic shift)
- C=C=CF.O=C(O)CCC=S: activation energy 62.9 ± 0.8 kcal/mol; reaction energy 37.9 ± 0.8 kcal/mol
- O=C(O)CC1CC=C(F)SC1: activation energy 64.7 ± 0.8 kcal/mol; reaction energy -24.3 ± 0.8 kcal/mol
- C=CC(F)S/C=C/C.O=C=O: activation energy 74.9 ± 0.8 kcal/mol; reaction energy -6.3 ± 0.8 kcal/mol  (loss of carbon dioxide)
- C=CC(F)S/C=C/C=C(O)O: activation energy 76.7 ± 0.8 kcal/mol; reaction energy 20.1 ± 0.8 kcal/mol  ([1,3] hydrogen shift)
- CCC(F)SC#CCC(=O)O: activation energy 84.2 ± 2.1 kcal/mol; reaction energy 11.0 ± 0.8 kcal/mol


From C=CC(S/C=C/S(C)=O)C1CO1
- CS(=O)C(C=S)C/C=C/C1CO1: activation energy 23.3 ± 0.8 kcal/mol; reaction energy -4.8 ± 0.9 kcal/mol  ([3,3] sigmatropic shift)
- C=CC(S/C=C/[S+]([CH2-])O)C1CO1: activation energy 53.6 ± 0.8 kcal/mol; reaction energy 28.3 ± 0.8 kcal/mol  ([1,3] hydrogen shift)
- C=C/C=C1/CO1.CS(=O)CC=S: activation energy 54.9 ± 0.8 kcal/mol; reaction energy 24.9 ± 0.8 kcal/mol
- C=CC(CC=O)S/C=C/S(C)=O: activation energy 61.8 ± 2.2 kcal/mol; reaction energy -23.1 ± 0.8 kcal/mol
- C=C[C@H](SCC=S(=C)=O)[C@H]1CO1: activation energy 70.9 ± 0.8 kcal/mol; reaction energy 45.9 ± 0.8 kcal/mol  ([1,4] hydrogen shift)


From C=CC(CC#N)S/C=C/C(C)=O
- CC(=O)C(C=S)C/C=C/CC#N: activation energy 26.1 ± 0.8 kcal/mol; reaction energy -0.2 ± 0.8 kcal/mol  ([3,3] sigmatropic shift)
- C#N.C=CC(=C)S/C=C/C(C)=O: activation energy 81.1 ± 2.2 kcal/mol; reaction energy 25.0 ± 0.8 kcal/mol  (loss of hydrogen cyanide)


From C=CC(CN)S/C=C/c1ccc(Cl)cc1
- NC/C=C/CC(C=S)c1ccc(Cl)cc1: activation energy 25.0 ± 1.1 kcal/mol; reaction energy 2.1 ± 1.1 kcal/mol  ([3,3] sigmatropic shift)
- NC/C=C\CC(C=S)c1ccc(Cl)cc1: activation energy 34.4 ± 1.1 kcal/mol; reaction energy 3.5 ± 1.1 kcal/mol  ([3,3] sigmatropic shift)
- C=C[C@H]1CN[C@@H](c2ccc(Cl)cc2)CS1: activation energy 57.6 ± 1.1 kcal/mol; reaction energy -12.5 ± 1.1 kcal/mol
- C=C[C@H](CN)S[C@@H]1C=C2C=CC(Cl)=C[C@H]21: activation energy 59.4 ± 1.1 kcal/mol; reaction energy 44.8 ± 1.1 kcal/mol  (ring closure (ring of 4))
- C=CCS/C=C/c1ccc(Cl)cc1.C=N: activation energy 101.1 ± 1.1 kcal/mol; reaction energy 22.8 ± 1.1 kcal/mol


From C#CC/C=C/SC(C=C)C1CC1
- C#CCC(C=S)C/C=C/C1CC1: activation energy 31.7 ± 0.8 kcal/mol; reaction energy -2.6 ± 0.8 kcal/mol  ([3,3] sigmatropic shift)
- C#CCC(C=S)C/C=C\C1CC1: activation energy 32.8 ± 0.8 kcal/mol; reaction energy -0.6 ± 0.8 kcal/mol  ([3,3] sigmatropic shift)
- C#CCCC=S.C=C=CC1CC1: activation energy 59.3 ± 0.8 kcal/mol; reaction energy 33.2 ± 0.9 kcal/mol
- C=CC(SC1C=CC=C1)C1CC1: activation energy 66.3 ± 0.8 kcal/mol; reaction energy -31.8 ± 0.8 kcal/mol
- C#CC/C=C/S/C=C\C.C1=CC1: activation energy 72.2 ± 0.9 kcal/mol; reaction energy 49.8 ± 0.8 kcal/mol


From C=CSC(C=C)C=O
- O=C/C=C/CCC=S: activation energy 26.9 ± 0.6 kcal/mol; reaction energy -6.9 ± 0.6 kcal/mol  ([3,3] sigmatropic shift)
- C=C/C=C/OCC=S: activation energy 33.1 ± 0.6 kcal/mol; reaction energy 11.3 ± 0.6 kcal/mol  ([3,3] sigmatropic shift)
- C/C=C/C=O.C=C=S: activation energy 43.3 ± 0.6 kcal/mol; reaction energy 15.1 ± 0.6 kcal/mol
- O=CC1=CCCCS1: activation energy 57.5 ± 0.6 kcal/mol; reaction energy -29.4 ± 0.6 kcal/mol
- C=CC=C=O.CC=S: activation energy 58.5 ± 0.6 kcal/mol; reaction energy 15.5 ± 0.6 kcal/mol


From C=CCS/C=C\OC(F)(F)F
- C=CCC(C=S)OC(F)(F)F: activation energy 27.8 ± 0.8 kcal/mol; reaction energy -1.8 ± 0.8 kcal/mol  ([3,3] sigmatropic shift)
- C=C=C.FC(F)(F)OCC=S: activation energy 65.3 ± 0.8 kcal/mol; reaction energy 35.9 ± 0.8 kcal/mol